Loss of fluoromethane: 6 computed examples (gas phase, no zero-point energy; products apart; closed-shell steps only; machine-learned potential)

(barrier, reaction energy; kcal/mol)
COCC(O)(C=N)CF>>CF.COCC(=O)C=N  108.4 ± 0.7  19.7 ± 0.6
CO/C(F)=C(/C)C=O>>CC(=C=O)C=O.CF  71.0 ± 0.6  8.3 ± 0.6
CO[Si@H](S)O[C@](F)(Br)OC>>CF.CO[SiH](S)OC(=O)Br  74.0 ± 0.7  0.3 ± 0.7
COC1(F)C=NCC1>>CF.O=C1C=NCC1  78.3 ± 0.6  8.8 ± 0.6
CN(C=N)C(C)(C)F>>CC(C)=NC=N.CF  95.8 ± 0.6  25.2 ± 0.6
C/N=C(\C)CC(C)(C)CF>>C=C(C)C/C(C)=N/C.CF  92.9 ± 2.1  25.7 ± 0.7